Computed reactions, easiest found (gas phase, electronic energies; relative to the pair in contact; products in contact; from a machine-learned potential, ±3 kJ/mol)

From COCc1ccc(N)cc1.[Cl-]
  CCl.Nc1ccc(C[O-])cc1   ΔE 143 kJ/mol   activation energy 164 kJ/mol  (substitution at carbon)